Easiest reactions found, calculated (gas phase, no zero-point energy; relative to separate molecules; products apart, ions in contact; closed-shell steps only; from a machine-learned potential)

{"reactant": "C[C@@H](S)[C@](C)(N)OCO", "reactions_ev": [{"product": "C/C(N)=C(\\C)S.OCO", "barrier": 2.05, "reaction_energy": 0.64, "error": 0.03}, {"product": "C=O.C[C@@H](S)[C@](C)(N)O", "barrier": 2.22, "reaction_energy": 0.68, "error": 0.03, "type": "loss of formaldehyde"}, {"product": "C=CC(C)(N)OCO.S", "barrier": 3.21, "reaction_energy": 1.11, "error": 0.03, "type": "loss of hydrogen sulfide"}, {"product": "C/C(S)=C(/C)OCO.N", "barrier": 3.23, "reaction_energy": 0.95, "error": 0.03, "type": "loss of ammonia"}, {"product": "C=C(OCO)C(C)S.N", "barrier": 3.54, "reaction_energy": 0.88, "error": 0.03, "type": "loss of ammonia"}]}

---

{"reactant": "C/C=N/N1CS1.O=CNC(=O)F", "reactions_ev": [{"product": "CC(NN1CS1)O/C=N/C(=O)F", "barrier": 0.85, "reaction_energy": 0.01, "error": 0.04, "type": "addition"}]}

---

{"reactant": "CC1=CC(C2(C)CC2)OC1", "reactions_ev": [{"product": "C=C[C@@H](C)[C@@H]1C=C(C)CO1", "barrier": 2.99, "reaction_energy": -0.18, "error": 0.09}, {"product": "CC(C=O)/C=C\\C1(C)CC1", "barrier": 3.04, "reaction_energy": 0.16, "error": 0.02}, {"product": "CC1(/C=C\\C2(C)CO2)CC1", "barrier": 3.35, "reaction_energy": 1.03, "error": 0.09, "type": "[1,3] shift of a group"}, {"product": "C=C(CC)C1C=C(C)CO1", "barrier": 3.46, "reaction_energy": -0.19, "error": 0.09}]}

---

{"reactant": "N#CC1CN=[N+]1[BH-]1CCC1=O", "reactions_ev": [{"product": "N#CC1CN2C(=O)CCBN12", "barrier": 0.53, "reaction_energy": -2.59, "error": 0.03, "type": "[1,3] shift of a group"}, {"product": "C=CC#N.N#[N+][BH-]1CCC1=O", "barrier": 1.7, "reaction_energy": -1.49, "error": 0.1, "type": "retro-[2+2] cycloaddition"}]}

---

{"reactant": "O=CNC1(F)CCCO1", "reactions_ev": [{"product": "F.O=C/N=C1/CCCO1", "barrier": 1.77, "reaction_energy": 0.8, "error": 0.03, "type": "loss of hydrogen fluoride"}, {"product": "F.O=C/N=C1\\CCCO1", "barrier": 1.79, "reaction_energy": 0.75, "error": 0.03, "type": "loss of hydrogen fluoride"}, {"product": "O/C=N/C1(F)CCCO1", "barrier": 2.0, "reaction_energy": 0.43, "error": 0.03, "type": "[1,3] hydrogen shift"}, {"product": "N=C1CCCO1.O=CF", "barrier": 2.06, "reaction_energy": 0.81, "error": 0.03}, {"product": "O=C/N=C(/F)CCCO", "barrier": 2.36, "reaction_energy": 0.92, "error": 0.03}, {"product": "FC1=CCCO1.N=CO", "barrier": 2.65, "reaction_energy": 1.78, "error": 0.03}, {"product": "C=CCC(O)(F)NC=O", "barrier": 3.54, "reaction_energy": 0.34, "error": 0.03}, {"product": "CCCO/C(F)=N/C=O", "barrier": 4.5, "reaction_energy": 0.84, "error": 0.03}]}

---

{"reactant": "CCP1#CC=CC1", "reactions_ev": [{"product": "C=CC=C=PCC", "barrier": 0.4, "reaction_energy": -1.07, "error": 0.02, "type": "ring opening"}, {"product": "CCP1C=C=CC1", "barrier": 3.05, "reaction_energy": 0.11, "error": 0.09, "type": "[1,2] hydrogen shift"}]}

---

{"reactant": "CC(=N)[C@]1(Cl)N[C@@H](C)N1", "reactions_ev": [{"product": "CC(=N)C1=NC(C)N1.Cl", "barrier": 0.41, "reaction_energy": 0.48, "error": 0.03, "type": "loss of hydrogen chloride"}, {"product": "C[C@@H]1N=C([C@](C)(N)Cl)N1", "barrier": 1.73, "reaction_energy": -0.09, "error": 0.03}, {"product": "C/C=[NH+]\\C(=N)C(C)=N.[Cl-]", "barrier": 1.97, "reaction_energy": 0.37, "error": 0.03, "type": "loss of chloride"}, {"product": "CC(=N)C(=N)Cl.CC=N", "barrier": 2.97, "reaction_energy": 0.28, "error": 0.03, "type": "retro-[2+2] cycloaddition"}]}

---

{"reactant": "CC1=N[C@@H](Br)[C@H](C)O1", "reactions_ev": [{"product": "Br.Cc1cnc(C)o1", "barrier": 1.56, "reaction_energy": 0.3, "error": 0.02, "type": "loss of hydrogen bromide"}, {"product": "CC(=O)/N=C\\C(C)Br", "barrier": 1.99, "reaction_energy": 0.34, "error": 0.03}, {"product": "CC1=N[C@H](C)[C@@H](Br)O1", "barrier": 2.91, "reaction_energy": 0.04, "error": 0.03}, {"product": "C=CC(Br)/N=C(/C)O", "barrier": 2.96, "reaction_energy": 0.66, "error": 0.02}, {"product": "CC/C(Br)=N\\C(C)=O", "barrier": 3.03, "reaction_energy": 0.22, "error": 0.03}, {"product": "C=C1N[C@@H](Br)[C@H](C)O1", "barrier": 3.26, "reaction_energy": 0.56, "error": 0.02, "type": "[1,3] hydrogen shift"}]}